Isomers, calculated energies in kcal/mol (electronic energies, gas phase; best shapes found)

| isomer | energy |
|---|---|
| O=C[C@@]12C[C@H]3O[C@@H]1O[C@H]3O2 | 0.0 |
| C[C@H]1O[C@@H]2O[C@H]1OC2=C=O | 9.9 ± 0.4 |
| C=C[C@@H]1OC(=C=O)[C@H](O)O1 | 13.5 ± 0.4 |
| C[C@@H]1[C]O[C@H](C(O)=C=O)O1 | 49.1 ± 0.4 |

---

| isomer | energy |
|---|---|
| C=CCCB(N)Br | 0.0 |
| NB1CCC(Br)C1 | 4.8 ± 0.5 |
| CC(Br)CCB=N | 28.7 ± 0.5 |
| CCC(Br)CB=N | 29.8 ± 0.5 |
| CCC(Br)/C=B/N | 48.3 ± 0.5 |

---

| isomer | energy |
|---|---|
| Nc1ccc(NO)cn1 | 0.0 |
| N=C1CC=C(NO)C=N1 | 27.0 ± 0.6 |
| N#CC/C=C(\C=N)NO | 31.2 ± 0.6 |
| C=C/C(=C\N=C=N)NO | 44.3 ± 0.6 |

---

| isomer | energy |
|---|---|
| CC1=C(CS)C=CC1Br | 0.0 |
| C[C@@]12[C@@H](Br)[C@@H]1C[C@]21CS1 | 32.6 ± 0.6 |
| C[C@]12C(CS)=C[C@H]1[C@@H]2Br | 45.6 ± 0.6 |

---

| isomer | energy |
|---|---|
| CC1(O)COC(=N)C1 | 0.0 |
| CC(O)(CO)CC#N | 1.6 ± 0.6 |
| N=C1CC(O)(CO)C1 | 24.9 ± 0.6 |
| CC(O)(C=C=N)CO | 28.5 ± 0.6 |

---

| isomer | energy |
|---|---|
| CC(=O)NNCCF | 0.0 |
| CC1(F)NNCCO1 | 4.2 ± 0.6 |
| C/C(F)=N/NCCO | 11.7 ± 0.6 |
| CC1(F)N[NH2+]C[CH-]O1 | 80.9 ± 0.6 |
| C=NNC(C)(F)[OH+][CH2-] | 102.7 ± 0.6 |

---

| isomer | energy |
|---|---|
| O=C(/C=C(\[O-])CC1CO1)C[N+](=O)[O-] | 0.0 |
| C=CCC(=O)C([O-])C(=O)C[N+](=O)[O-] | 10.3 ± 0.9 |
| O=NCC(=O)[C@H]([O-])C(=O)C[C@H]1CO1 | 20.2 ± 0.9 |

---

| isomer | energy |
|---|---|
| C=C(P)C(C)(C)C(C)(N)[SiH2]O | 0.0 |
| C[C@]1(N)[SiH2]C[C@@H](P)[C@]1(C)CO | 15.7 ± 0.8 |
| C[C@@]1(CO)[C@@](C)(N)[SiH2][C@]1(C)P | 31.2 ± 0.8 |
| C=C(P)[C@](C)(CO)[C@@](C)(N)[SiH3] | 42.5 ± 0.8 |
| C=C(P)[C@](C)(CO)[C@@](C)([NH3+])[SiH2-] | 85.0 ± 0.8 |

---

| isomer | energy |
|---|---|
| C/N=C/C(=O)OCSN=O | 0.0 |
| CN1COC(=O)C1ON=S | 2.1 ± 0.7 |
| CN(C=O)C(C=O)ON=S | 4.8 ± 0.7 |

---

| isomer | energy |
|---|---|
| C/C=C/C(=O)C(=O)Cl | 0.0 |
| C=C/C=C(/O)C(=O)Cl | 6.2 ± 0.6 |
| CC=C=C(O)C(=O)Cl | 18.8 ± 0.6 |